Easiest reactions found, calculated (electronic energies, gas phase; products apart; from a machine-learned potential)

# C=CC1CN1C(=O)O
→ OC1=NCC=CCO1: barrier 1.25 ± 0.02 eV; reaction energy -0.05 ± 0.03 eV  ([3,3] sigmatropic shift)
→ C=CC1CN1.O=C=O: barrier 1.54 ± 0.02 eV; reaction energy -0.12 ± 0.02 eV  (loss of carbon dioxide)
→ C=C=CCN=C(O)O: barrier 2.13 ± 0.02 eV; reaction energy 0.59 ± 0.02 eV
→ C[C@@H]1[C@H]2CN12.O=C=O: barrier 2.48 ± 0.03 eV; reaction energy 0.37 ± 0.02 eV  (loss of carbon dioxide)
→ C[C@@H]1OC(=O)N2C[C@@H]12: barrier 2.59 ± 0.03 eV; reaction energy -0.32 ± 0.02 eV
→ C=C/C(C)=N\C(=O)O: barrier 2.66 ± 0.09 eV; reaction energy -0.85 ± 0.02 eV
→ C=C/C(C)=N/C(=O)O: barrier 2.67 ± 0.09 eV; reaction energy -0.79 ± 0.02 eV
→ C/C=C\C=N/C(=O)O: barrier 2.71 ± 0.09 eV; reaction energy -0.70 ± 0.02 eV
→ C=CC/C=N\C(=O)O: barrier 2.91 ± 0.09 eV; reaction energy -0.52 ± 0.02 eV
→ C=C=CCNC(=O)O: barrier 3.05 ± 0.02 eV; reaction energy -0.29 ± 0.02 eV